Isomers, calculated energies in kcal/mol (gas phase, no zero-point energy; best shapes found; ±0.6 kcal/mol)

isomer,energy
C/C(Br)=C(\O)CC=O,0
C[C@]1(Br)C[C@H](O)C1=O,3
C[C@]1(Br)C[C@@]1(O)C=O,9

isomer,energy
C[C@@H]1C(=O)[C@](C)(N)C1=O,0
CC1=C(O)C(C)(N)C1=O,0
CC(=[NH2+])/C([O-])=C(/C)C=O,10
CC1=C([O-])C(C)C(=O)[NH2+]1,16
C[C@H]1C(=O)[C@@]2(C)N[C@@]12O,18